Calculated reactions (gas phase, electronic energies; relative to separate molecules; closed-shell steps only; machine-learned potential, ±3 kJ/mol)

**C=CN(C)C.CC(=O)NC=O**
→ CCC(C(=O)NC=O)N(C)C: barrier 410 kJ/mol

* * *

**C=CN(C)C.C=CNC(C)=O**
→ CC(=O)/N=C\CC(C)N(C)C: barrier 126 kJ/mol  (addition)